Isomers, calculated energies in kcal/mol (gas phase, electronic energies; best shapes found; from a machine-learned potential, ±0.6 kcal/mol)

| isomer | energy |
|---|---|
| CCC1SCN=C1Cl | 0 |
| C/C=C(S)/C(Cl)=N/C | 13 |
| C=N/C(Cl)=C(\S)CC | 18 |
| CCC1(S)CN=C1Cl | 24 |
| C/N=C(\Cl)C1(S)CC1 | 24 |

| isomer | energy |
|---|---|
| COC1(CC#N)CCC(=N)O1 | 0 |
| COC(O)(CC#N)CCC#N | 4 |
| COC(O)(CC#N)CC=C=N | 28 |
| COC(O)(C=C=N)CCC#N | 28 |

| isomer | energy |
|---|---|
| C=C(CC)/N=C/C(C)=S | 0 |
| C=C(CC)/N=C1\SC1C | 6 |
| C=C(CC)N=C=C(C)S | 13 |
| C=C(S)C1=NC1(C)CC | 18 |
| C=C(CC)[NH+]=C=C(C)[S-] | 30 |

| isomer | energy |
|---|---|
| CC(C)[BH2-]C#[NH+] | 0 |
| BC(=N)C(C)C | 2 |
| B=C(N)C(C)C | 25 |

| isomer | energy |
|---|---|
| CC[C@H]1C(=O)P[C@@H]1C | 0 |
| CC[C@]1(C=O)P[C@H]1C | 4 |
| C/C=C(/CC)C(=O)P | 7 |
| CCC(=C=O)C(C)P | 11 |

| isomer | energy |
|---|---|
| C=C(CO)C1=C(C)CC[SiH2]1 | 0 |
| C=C1CO[C@]2(C)CC[SiH2][C@@H]12 | 1 |
| C=C1CC[SiH2]/C1=C(/C)CO | 3 |
| C=C1CO[C@]12[SiH2]CC[C@@H]2C | 19 |

| isomer | energy |
|---|---|
| C=NCC(C)C(=N)Br | 0 |
| CC1CN(C)N=C1Br | 7 |
| C=NCN/C(Br)=C/C | 14 |

| isomer | energy |
|---|---|
| CB1NCC(C)CC1=N | 0 |
| C=C(C)CC(=N)B(C)N | 12 |
| C=C(C)/C=C(/N)B(C)N | 13 |
| CB(N)C1=NC(C)(C)C1 | 15 |

| isomer | energy |
|---|---|
| CC/C(C)=C/C=N | 0 |
| C=C(/C=C/N)CC | 2 |
| C=CC(C)/C=C/N | 8 |
| CC1(CC=N)CC1 | 10 |
| CC1(/C=C/N)CC1 | 12 |
| NCC1CC12CC2 | 31 |

| isomer | energy |
|---|---|
| C/C=C1/C(Br)=CC(C)=C1O | 0 |
| C/C=C/C(Br)=C\C(C)=C=O | 14 |
| CC=C=C(Br)CC(C)=C=O | 31 |
| C=C=C(O)/C=C(Br)\C=C\C | 36 |
| CC=C=C(Br)C1C(C)=C1O | 67 |